Computed barriers and reaction energies (gas phase, no zero-point energy; from a machine-learned potential, ±3 kJ/mol)

C#CC/C=C(\C[BH2:1])[CH:2](N)[Br:3] → C#CC/C=C(\C[BH2-:1][Br:3])[CH:2]=[NH2+] ([1,4] shift of a group): broken C2-Br3; formed B1-Br3; activation energy 78 kJ/mol, energy change -31 kJ/mol

C#CC/C=[C:3](/C(N)Br)[CH2:2][BH2:1] → C#CC/C=[C:3](/C(N)Br)[BH:1][CH3:2] (rearrangement): broken B1-H4, C2-C3; formed B1-C3, C2-H4; activation energy 250 kJ/mol, energy change -37 kJ/mol